Isomers by computed energy, kJ/mol (gas phase, electronic energies; best shapes found; machine-learned potential, ±3 kJ/mol)

CNCN(N)C=O  0
COC1NCN1N  137
COC1N[CH-]N1[NH3+]  438

---

CS(=O)(=O)[SiH2]CCc1ccccc1  0
CS(=O)(=O)[Si@@H]1CCC2=CCC=C[C@@H]21  49
C=S(=O)(O)[SiH2]CCc1ccccc1  188
CS(=O)(=O)[Si@@H]1CCC2=C[C@@H]1C=CC2  194
CS1(=O)=[SiH]CCC2C=CC=CC2O1  264

---

CCC(=C=C(C)Br)CC  0
CCC1(CC)C/C1=C/Br  35
CCC(C)(C)CC#CBr  44
CCC(C)(C#CBr)CC  49

---

[SiH3]CCc1ccccc1  0
C1=CC2[SiH2]CCC2=CC1  51
C1=CC2C=C(C1)CC[SiH2]2  193
[SiH3]CCC1=C=CC=CC1  317

---

FCC[SiH2]c1ccc(Cl)cc1  0
F[C@@H]1C[SiH2]C2=CCC(Cl)=C[C@H]21  63
FCC[Si@@H]1C2=CCC(Cl)=C[C@H]21  224

---

CC(C)(O)/C(O)=C/N=C=O  0
CC(C)(O)C(O)C(=O)C#N  43
CC(C)(O)c1coc(=N)o1  48
CC(C)(O)C(=O)COC#N  97
CC(C)(O)/C(O)=C/OC#N  133